Computed reactions, easiest found (gas phase, electronic energies; reactants and products apart; closed-shell steps only)

C#CC1=C(F)[C@]1(C)[C@H](C)N
→ C=C=C=C(F)C(=C)C(C)N: ΔE = -1.24 ± 0.03 eV, Ea = 1.34 ± 0.03 eV
→ C=C=C=C(F)/C(C)=C(/C)N: ΔE = -1.57 ± 0.03 eV, Ea = 1.38 ± 0.03 eV
→ C#CC1C(C)=C1F.CC=N: ΔE = 0.88 ± 0.03 eV, Ea = 2.28 ± 0.03 eV
→ C=C1N[C@@H](C)[C@@]2(C)C(F)=C12: ΔE = -0.56 ± 0.03 eV, Ea = 2.77 ± 0.03 eV
C=C/C(CS)=N\CC
→ C/C=N\C(=C/C)CS: ΔE = -0.18 ± 0.02 eV, Ea = 1.58 ± 0.03 eV
→ CC/N=C1/CSC1C: ΔE = -0.23 ± 0.02 eV, Ea = 2.30 ± 0.09 eV
→ C=N/C(=C\CC)CS: ΔE = 0.06 ± 0.02 eV, Ea = 3.03 ± 0.02 eV
→ C=CC(=C)/N=C/C.S: ΔE = 0.63 ± 0.02 eV, Ea = 3.10 ± 0.03 eV
→ CC1CCN=C1CS: ΔE = -0.94 ± 0.02 eV, Ea = 4.00 ± 0.02 eV
N=C(S)C1=C(S)CC1
→ N/C(S)=C1/CCC1=S: ΔE = -0.34 ± 0.02 eV, Ea = 0.22 ± 0.02 eV
→ NC(=S)C1=C(S)CC1: ΔE = -0.57 ± 0.02 eV, Ea = 1.17 ± 0.02 eV
→ N=C=C1CCC1=S.S: ΔE = 1.23 ± 0.02 eV, Ea = 1.91 ± 0.02 eV
→ N=C=C1CC=C1S.S: ΔE = 1.76 ± 0.02 eV, Ea = 3.18 ± 0.02 eV
→ C=C(C(=N)S)C(C)=S: ΔE = -0.09 ± 0.02 eV, Ea = 3.60 ± 0.03 eV
→ N/C(S)=C1\CC=C1S: ΔE = 0.45 ± 0.02 eV, Ea = 3.79 ± 0.02 eV
C/C=C(\O)C(C)(C)CCO
→ CCC1(O)OCCC1(C)C: ΔE = -0.74 ± 0.02 eV, Ea = 2.31 ± 0.02 eV
→ CCC(=O)C(C)(C)CCO: ΔE = -0.44 ± 0.02 eV, Ea = 2.47 ± 0.02 eV
→ C=CO.CCC(O)=C(C)C: ΔE = 0.91 ± 0.02 eV, Ea = 2.65 ± 0.02 eV
→ C=CC(C)(C)/C(O)=C/C.O: ΔE = 0.50 ± 0.02 eV, Ea = 3.12 ± 0.02 eV
→ C/C=C(\O)C(C)(C)C.C=O: ΔE = 0.79 ± 0.02 eV, Ea = 4.00 ± 0.02 eV
→ CC(C)CCO.CC=C=O: ΔE = 0.85 ± 0.02 eV, Ea = 4.03 ± 0.02 eV
→ CC#CC(C)(C)CCO.O: ΔE = 1.16 ± 0.02 eV, Ea = 4.62 ± 0.02 eV
CC=C=CNC.CN(O)C(N)=O
→ CC#C[C@H](NC)O[C@@H](N)N(C)O: ΔE = 0.73 ± 0.04 eV, Ea = 2.62 ± 0.04 eV
→ C=C/C(=C\NC)OC(N)N(C)O: ΔE = 0.14 ± 0.04 eV, Ea = 2.67 ± 0.04 eV
CC(=O)C#CO[Si](N)(O)S
→ CC(=C=C=O)O[Si](N)(O)S: ΔE = -0.53 ± 0.03 eV, Ea = 1.68 ± 0.03 eV
→ C=C(O)C#CO[Si](N)(O)S: ΔE = 0.52 ± 0.03 eV, Ea = 3.01 ± 0.03 eV